Isomers, calculated energies in kcal/mol (gas phase, no zero-point energy; best shapes found; ±0.4 kcal/mol)

| isomer | energy |
|---|---|
| CC#CCC(=O)CCC | 0.0 |
| C=C=C/C=C(\O)CCC | 7.3 |
| C=C=C/C=C(/O)CCC | 11.9 |
| CCCC(=O)C1C=C1C | 15.9 |
| C=C1[C@@H]2[C@@H]1C2(O)CCC | 31.8 |
| CCC/C(O)=C1C=C\1C | 37.9 |

---

| isomer | energy |
|---|---|
| O=CC1=CN(O)CCC1 | 0.0 |
| C=CC/C(C=O)=C\NO | 20.5 |
| O/C=C1\CC[C@@H]2[C@H]1N2O | 25.1 |